Calculated reaction energies (electronic energies, gas phase; relative to separate molecules; products apart, ions in contact; closed-shell steps only; ±0.7 kcal/mol)

N[C@@]1(Br)N[C@@]2(O)C[C@@H]12
- NC1=[NH+][C@@]2(O)C[C@@H]12.[Br-]: reaction energy 5 kcal/mol  (dissociation)
- NC(N)(Br)C1CC1=O: reaction energy -6 kcal/mol
- Br.N=C1N[C@@]2(O)C[C@@H]12: reaction energy 13 kcal/mol  (loss of hydrogen bromide)
- NC1(Br)CCC(=O)N1: reaction energy -60 kcal/mol

---

C=C(C#CCCO)C(C)=N
- C=C=CC(=C)C(C)=N.C=O: reaction energy 26 kcal/mol  (loss of formaldehyde)
- C=C(/C=C1\CCO1)C(C)=N: reaction energy -2 kcal/mol
- C=C(C#CC)C(C)=N.C=O: reaction energy 20 kcal/mol  (loss of formaldehyde)

---

C/C=C1/C[C@@]1(F)O[C@H](C)OC
- C=CC1=C(OC(C)OC)C1.F: reaction energy 25 kcal/mol  (loss of hydrogen fluoride)
- CCC1=C(F)C1.COC(C)=O: reaction energy 8 kcal/mol
- C/C=C1C=C/1OC(C)OC.F: reaction energy 30 kcal/mol  (loss of hydrogen fluoride)
- C/C=C1C=C/1F.COC(C)O: reaction energy 41 kcal/mol
- CO[C@H]1C[C@H](C)[C@@H]2C[C@@]2(F)O1: reaction energy 4 kcal/mol

---

CC1(C)COCC(C)(Cl)O1
- C=C(C)COCC(C)(O)Cl: reaction energy 14 kcal/mol
- CC(=O)COCC(C)(C)Cl: reaction energy 4 kcal/mol
- C=C(Cl)COCC(C)(C)O: reaction energy 16 kcal/mol
- CC(C)=COCC(C)(O)Cl: reaction energy 10 kcal/mol
- C/C(Cl)=C\OCC(C)(C)O: reaction energy 14 kcal/mol
- C/C(Cl)=C/OCC(C)(C)O: reaction energy 13 kcal/mol
- CC(C)(C)OC(C)(Cl)C=O: reaction energy 6 kcal/mol
- CC(C)(Cl)OC(C)(C)C=O: reaction energy 4 kcal/mol
- CCC1(Cl)OCC(C)(C)O1: reaction energy -9 kcal/mol

---

O[C@@H]1OC[C@H]1S
- O=CC(S)CO: reaction energy -12 kcal/mol
- C=CS.O=CO: reaction energy -9 kcal/mol  (retro-[2+2] cycloaddition)
- C=O.O/C=C/S: reaction energy 16 kcal/mol  (retro-[2+2] cycloaddition)
- COC(O)C=S: reaction energy 1 kcal/mol
- O/C=C(\S)CO: reaction energy -9 kcal/mol

---

C=CCNSC.CC(P)=S
- C=CC[NH+](SC)C(C)(P)[S-]: reaction energy 9 kcal/mol  (addition)
- C=C(P)SC(C)CNSC: reaction energy -20 kcal/mol  (addition)

---

OC/C=C(\F)Br.SC1=NOCC1
- OCCC(F)(Br)N1OCCC1=S: reaction energy -25 kcal/mol  (addition)
- OC[C@@H]([C@H](F)Br)N1OCCC1=S: reaction energy -28 kcal/mol  (addition)
- O/C=C/[C@@](F)(Br)N1OCC[C@H]1S: reaction energy -15 kcal/mol  (addition)
- O/C=C/[C@@](F)(Br)[C@@]1(S)CCON1: reaction energy -15 kcal/mol  (addition)
- OC[C@@H]([C@H](F)Br)N1OCC=C1S: reaction energy -7 kcal/mol  (addition)
- OC[C@@H]1OCCC(S)=N[C@@]1(F)Br: reaction energy -52 kcal/mol

---

CC(=O)[C@@H]1C[C@]1(C)N
- CC(=N)C/C=C(/C)O: reaction energy -4 kcal/mol
- CC1=CCC(C)(N)O1: reaction energy -10 kcal/mol  ([1,3] shift of a group)
- C=C(N)C(C)C(C)=O: reaction energy -7 kcal/mol
- C=C1CC1C(C)=O.N: reaction energy 31 kcal/mol  (loss of ammonia)
- C.C[C@]12C[C@H]1C(=O)N2: reaction energy 21 kcal/mol  (loss of methane)

---

CCONC#N.ClCSC1=CNO1
- CCON=C=N[C@@H]1NO[C@H]1SCCl: reaction energy -16 kcal/mol  (addition)

---

C=C(C)C#CC(F)(CN)SC
- C=C(C)C=C=C(F)CN.C=S: reaction energy 28 kcal/mol
- C=C(C)/C=C1/NCC1(F)SC: reaction energy -6 kcal/mol

---

C/C=C/C#CCl.FC1CNC1=S
- C[C@@H](CC#CCl)SC1=NC[C@@H]1F: reaction energy -12 kcal/mol  (addition)
- CC=C=C=C(Cl)S[C@@H]1NC[C@H]1F: reaction energy -4 kcal/mol  (addition)
- CC[C@@H](C#CCl)N1C[C@@H](F)C1=S: reaction energy -21 kcal/mol  (addition)

---

CC1(C(F)=S)COC1
- C=C(C)COC(F)=S: reaction energy -15 kcal/mol
- CC1(F)COCC1=S: reaction energy -15 kcal/mol
- CC(=C=S)COCF: reaction energy 1 kcal/mol